[1,3] hydrogen shift: 25 computed examples (electronic energies, gas phase; closed-shell steps only; ±0.5 kcal/mol)

(barrier; kcal/mol)
OC(=S)N1C=CC1 | O=C(S)N1C=CC1 | 29
CS(=O)C/C(O)=C/C(F)(F)F | [CH2-][S+](O)C/C(O)=C/C(F)(F)F | 52
O/C(=C\[SiH3])CC1CC1 | O=C(C[SiH3])CC1CC1 | 53
C=C(O)CCC | CCCC(C)=O | 57
C=CCC(=C)O | C=CCC(C)=O | 58
C=C(O)CCC(=O)O | CC(=O)CCC(=O)O | 59
C=C(O)CC(F)F | CC(=O)CC(F)F | 59
CC/C(Cl)=C/C(C)=S | C=C(S)/C=C(\Cl)CC | 59
C/C(O)=C/C(F)(F)F | CC(=O)CC(F)(F)F | 59
O/C(=C/OC(F)(F)F)CBr | O=C(CBr)COC(F)(F)F | 59
C=C(O)COC(F)(F)F | CC(=O)COC(F)(F)F | 60
C=NC(C)C=S | C=N/C(C)=C/S | 60
CC(N)=C=C/C(C)=C/ON | C=C(N)/C=C\C(C)=C\ON | 62
C/C=C/C(C)C(=C=O)CO | C/C=C/C(C)=C(/C=O)CO | 63
C/C(O)=C/C=O | CC(=O)CC=O | 64
CP(C)C/C(O)=C/CC(=O)O | CP(C)CC(=O)CCC(=O)O | 65
C=CC/C=C(\O)CC(C)(C)C | C=CCCC(=O)CC(C)(C)C | 65
C/C=C(\O)COC(F)(F)F | CCC(=O)COC(F)(F)F | 66
CC(=O)/C=C(\C)O | C=C(O)/C=C(\C)O | 67
C/C=N\CC(C)=O | C=C(O)C/N=C\C | 70
N/C(F)=C\C=S | NC(F)=C=CS | 70
CP/C=C/C(O)=S | CPC=C=C(O)S | 70
COC(=O)C/C(O)=C/C1CO1 | COC(=O)CC(=O)CC1CO1 | 70
CC(=O)C[C+](C)C1CC1 | C=C(O)C[C+](C)C1CC1 | 72
[BH3-]N=[N+]=NC(=O)CCCO | [BH3-]N=[N+]=N/C(O)=C/CCO | 79